Easiest reactions found, calculated (electronic energies, gas phase; products apart; ±0.6 kcal/mol)

Reactant: CC(=O)OC(=S)OCP
Product: CC(=O)SC(=O)OCP
Barrier: 17 kcal/mol
Reaction energy: -6 kcal/mol

Reactant: CC(=O)OC(=S)OCP
Product: C=P.CC(=O)OC(O)=S
Barrier: 58 kcal/mol
Reaction energy: +13 kcal/mol

Reactant: CC(=O)OC(=S)OCP
Product: C=C(O)OC(=S)OCP
Barrier: 78 kcal/mol
Reaction energy: +20 kcal/mol